Computed reactions, easiest found (electronic energies, gas phase; reactants and products apart; closed-shell steps only)

**C=CCC1CSN=C(CC)C1**
1. C=C(CC)N=S.C=CCC=C; Ea = 66.9 ± 0.8 kcal/mol; ΔE 61.9 ± 2.1 kcal/mol
2. C=CCC(C)/C=C(/CC)N=S; Ea = 101.6 ± 0.8 kcal/mol; ΔE 35.0 ± 2.1 kcal/mol
3. C=C/C=C/CS/N=C(\C)CC; Ea = 105.1 ± 0.8 kcal/mol; ΔE 14.4 ± 0.8 kcal/mol


**CC1=CCC1.ClC1=NCO[C]1**
1. CC1=C[C@@H]([C@H]2OCN=C2Cl)C1; Ea = 35.1 ± 0.8 kcal/mol; ΔE -64.6 ± 0.8 kcal/mol


**C[C@@H]1C(=O)CO[C@]1(C)N**
1. C/C=C(\O)COC(C)=N; Ea = 47.0 ± 0.6 kcal/mol; ΔE 10.7 ± 0.6 kcal/mol
2. CC(=N)C(C)C(=O)CO; Ea = 49.5 ± 0.6 kcal/mol; ΔE 7.4 ± 0.6 kcal/mol
3. C=C(N)C(C)C(=O)CO; Ea = 53.7 ± 0.6 kcal/mol; ΔE 10.8 ± 0.6 kcal/mol
4. C/C(N)=C(\C)C(=O)CO; Ea = 65.1 ± 0.6 kcal/mol; ΔE 1.2 ± 0.6 kcal/mol
5. CC(=O)C(C)C(=O)CN; Ea = 76.3 ± 0.6 kcal/mol; ΔE 2.1 ± 0.6 kcal/mol
6. C=CC(C)(N)OCC=O; Ea = 82.5 ± 0.7 kcal/mol; ΔE 29.0 ± 0.6 kcal/mol


**CC(C)(N)/C=C\N[SiH3]**
1. CC(C)=C/C=N/[SiH3].N; Ea = 36.5 ± 0.6 kcal/mol; ΔE 17.1 ± 0.6 kcal/mol
2. CC(C)=CC=N.N[SiH3]; Ea = 57.0 ± 0.6 kcal/mol; ΔE 14.7 ± 0.6 kcal/mol
3. CC(C)(N)C([SiH3])C=N; Ea = 61.7 ± 0.6 kcal/mol; ΔE 13.3 ± 0.6 kcal/mol
4. C.C/C(N)=C/C=N/[SiH3]; Ea = 65.6 ± 0.6 kcal/mol; ΔE 7.1 ± 0.6 kcal/mol


**N[Si@@H]1OCC[C@H](Cl)P1F**
1. N[Si@@H]1OCC[C@@H]1P(F)Cl; Ea = 43.4 ± 0.6 kcal/mol; ΔE -24.2 ± 0.6 kcal/mol
2. N[Si@@]1(F)OCC[C@H](Cl)P1; Ea = 51.4 ± 0.6 kcal/mol; ΔE -36.5 ± 0.6 kcal/mol
3. Cl.N[SiH]1OCC=CP1F; Ea = 53.4 ± 0.6 kcal/mol; ΔE 18.8 ± 0.6 kcal/mol
4. F.N[SiH]1OCCC(Cl)=P1; Ea = 64.7 ± 0.6 kcal/mol; ΔE 30.0 ± 0.6 kcal/mol
5. C=C[C@H](Cl)P(F)[Si@H](N)O; Ea = 77.0 ± 0.6 kcal/mol; ΔE 8.9 ± 0.6 kcal/mol
6. F.N[Si]1=PC(Cl)CCO1; Ea = 77.7 ± 0.6 kcal/mol; ΔE 31.9 ± 0.6 kcal/mol
7. N[SiH2]P(F)C(Cl)CC=O; Ea = 79.0 ± 0.6 kcal/mol; ΔE 43.5 ± 0.6 kcal/mol


**NCC(F)[SiH3].OC1NC=CO1**
1. NCC(F)[SiH3].OC1N=CCO1; Ea = 37.8 ± 0.8 kcal/mol; ΔE -4.9 ± 0.8 kcal/mol
2. NC[C@@H](F)[SiH2]O[C@@H]1NC=CO1.[H][H]; Ea = 42.9 ± 0.8 kcal/mol; ΔE -19.6 ± 0.8 kcal/mol


**BC1(C)CC1=C.CC(C)CBr**
1. CC(C)[C@@H](Br)[C@H]1CB[C@H](C)C1; Ea = 54.2 ± 2.1 kcal/mol; ΔE -60.4 ± 0.8 kcal/mol


**C1=CC2CN2S1.C=C=N/C=C\N**
1. C=C1N[C@@H](C=N)[C@@H]2SN3C[C@@H]3[C@H]12; Ea = 23.0 ± 0.9 kcal/mol; ΔE -43.2 ± 0.8 kcal/mol
2. C=C=NC[C@@H](N)[C@H]1C=C2CN2S1; Ea = 64.1 ± 0.9 kcal/mol; ΔE 10.1 ± 0.9 kcal/mol


**CO/C=C(\Cl)C1CC1**
1. COC1CCC=C1Cl; Ea = 52.7 ± 2.1 kcal/mol; ΔE -23.0 ± 0.6 kcal/mol
2. C=C/C=C(/Cl)COC; Ea = 58.1 ± 2.1 kcal/mol; ΔE -6.7 ± 0.6 kcal/mol
3. C/C=C/C(Cl)=C/OC; Ea = 61.9 ± 2.1 kcal/mol; ΔE -11.2 ± 0.6 kcal/mol
4. C=CC/C(Cl)=C/OC; Ea = 63.0 ± 2.1 kcal/mol; ΔE -5.1 ± 0.6 kcal/mol
5. C=C(C)/C(Cl)=C/OC; Ea = 71.7 ± 2.1 kcal/mol; ΔE -11.0 ± 0.6 kcal/mol
6. CC(Cl)(C=O)C1CC1; Ea = 78.0 ± 2.1 kcal/mol; ΔE -21.7 ± 0.6 kcal/mol
7. COC=C=C1CC1.Cl; Ea = 83.8 ± 0.6 kcal/mol; ΔE 39.4 ± 0.6 kcal/mol


**C[SiH2][C@@]1(C)CCC[C@@H]1C**
1. C[SiH2]C1CCCC1(C)C; Ea = 122.1 ± 0.7 kcal/mol; ΔE -2.1 ± 0.6 kcal/mol


**C=C(SN)C(N)=O**
1. C=C(SN)C(=N)O; Ea = 46.4 ± 0.5 kcal/mol; ΔE 12.2 ± 0.5 kcal/mol
2. NSC1=C(N)OC1; Ea = 55.7 ± 0.5 kcal/mol; ΔE 35.7 ± 0.5 kcal/mol
3. C=C=S.N.N=C=O; Ea = 72.1 ± 0.5 kcal/mol; ΔE 27.2 ± 0.5 kcal/mol
4. C=CSN.N=C=O; Ea = 79.8 ± 0.5 kcal/mol; ΔE 16.6 ± 0.5 kcal/mol


**COOC1(C)CCCSC1**
1. COCSCCCC(C)=O; Ea = 49.4 ± 2.1 kcal/mol; ΔE -44.7 ± 0.7 kcal/mol